Lowest calculated barriers found (electronic energies, gas phase; products apart; closed-shell steps only; machine-learned potential)

reaction, barrier, reaction energy (kJ/mol)
C=NCC(N)OC=O>>C=NCC=N.O=CO,104 ± 2,72 ± 2
C=NCC(N)OC=O>>C=N/C=C\N.O=CO,126 ± 2,47 ± 2
C=NCC(N)OC=O>>C=NCC=O.NC=O,226 ± 2,60 ± 2
C=NCC(N)OC=O>>C=NC.N=COC=O,244 ± 2,94 ± 2
C=NCC(N)OC=O>>NC1C=NCOCO1,268 ± 2,64 ± 2
O=NC(=S)/C(F)=C/CS>>O=N/C(S)=C(/F)C1CS1,179 ± 9,-36 ± 9
O=NC(=S)/C(F)=C/CS>>O/N=C1/SC1(F)/C=C/S,253 ± 9,-23 ± 9
CON1CC1O>>CO/N=C(/C)O,212 ± 9,-155 ± 2
CON1CC1O>>CO.OC1=NC1,246 ± 9,-50 ± 2
C[SiH]1NCC=CC1=O>>C/[Si-]=[NH+]/C/C=C\C=O,232 ± 2,134 ± 2
C[SiH]1NCC=CC1=O>>C[Si]1=[NH+]CCC=C1[O-],244 ± 2,140 ± 2
C[SiH]1NCC=CC1=O>>O[C@@]12C=CCN[Si@@H]1C2,278 ± 9,148 ± 2
C[SiH]1NCC=CC1=O>>C[SiH]1NCC=C=C1O,285 ± 2,149 ± 2
C[SiH]1NCC=CC1=O>>C[Si@@H]1N2CC=C[C@]21O,298 ± 2,133 ± 2
C[SiH]1NCC=CC1=O>>C[SiH]1NC=CC=C1O,321 ± 9,-27 ± 2
C[SiH]1NCC=CC1=O>>C/[SiH]=N/C/C=C\C=O,367 ± 2,184 ± 2
C[SiH]1NCC=CC1=O>>C=CC(=O)[SiH](C)N=C,446 ± 9,92 ± 2